Calculated reactions, lowest barriers found (gas phase, electronic energies; products apart; machine-learned potential)

product, barrier, reaction energy (kJ/mol)

CC(=O)CNC(=S)NC(C)(C)C
CC(=O)CN/C(S)=N\C(C)(C)C	164 ± 4	+85 ± 4
CC(=O)C/N=C(\[S-])[NH2+]C(C)(C)C	182 ± 4	+93 ± 4
CC(=O)C[NH2+]/C([S-])=N/C(C)(C)C	198 ± 4	+109 ± 4
CC(C)(C)NC(=S)N1CC1(C)O	234 ± 4	+103 ± 4
C=C(C)OSC(=N)NC(C)(C)C	301 ± 4	+158 ± 4
C=C(O)CNC(=S)NC(C)(C)C	305 ± 4	+63 ± 4
C=NC(=S)NC(C)(C)C.C[C]O	339 ± 4	+353 ± 4
C=C=O.CNC(=S)NC(C)(C)C	385 ± 4	+132 ± 4
C=NC(=S)NC(C)(C)C.CC=O	406 ± 9	+140 ± 4

---

NC(N)=S
N=C(N)S	165 ± 1	+54 ± 1
N=C([NH3+])[S-]	206 ± 1	+123 ± 1

---

NC(=S)Nc1ccc(C(F)(F)F)cc1
N/C(S)=N\c1ccc(C(F)(F)F)cc1	145 ± 4	+44 ± 4
N=C(S)Nc1ccc(C(F)(F)F)cc1	168 ± 4	+52 ± 4
[NH3+]/C([S-])=N/c1ccc(C(F)(F)F)cc1	184 ± 4	+109 ± 4
N=C([S-])[NH2+]c1ccc(C(F)(F)F)cc1	209 ± 4	+132 ± 4
N=C([S-])/[NH+]=C1/C=CC(C(F)(F)F)=CC1	222 ± 4	+201 ± 4
N=C1C=CC(C(F)(F)F)=CC1.N=C=S	318 ± 4	+194 ± 4
NC(=S)/N=C1\C=CC(C(F)(F)F)=CC1	356 ± 4	+119 ± 4

---

S=C(NS)NC1CCC1
S/N=C(/S)NC1CCC1	148 ± 3	+72 ± 3
SN/C(S)=N\C1CCC1	187 ± 3	+88 ± 3
[S-]/C(=N\S)[NH2+]C1CCC1	188 ± 3	+90 ± 3
[S-]/C(=N\C1CCC1)[NH2+]S	207 ± 3	+133 ± 3
S=[NH+]C([S-])NC1CCC1	284 ± 9	+195 ± 9
CCC/C=N/C(=S)NS	352 ± 3	0 ± 3
CCCC1N=C(NS)S1	375 ± 3	+29 ± 3

---

CC(=O)ONC(=S)Nc1ccccc1
CC(=O)O/N=C(/S)Nc1ccccc1	140 ± 4	+36 ± 4
CC(=O)O[NH2+]/C([S-])=N/c1ccccc1	173 ± 4	+104 ± 4
CC(=O)OSC(=N)Nc1ccccc1	217 ± 9	-66 ± 4

---

FC(F)NC(=S)N[SiH3]
FC(F)/N=C(/S)N[SiH3]	162 ± 2	+60 ± 2
FC(F)N/C(S)=N\[SiH3]	164 ± 2	+71 ± 2
FC(F)/N=C(\[S-])[NH2+][SiH3]	212 ± 2	+127 ± 2
NC(F)F.[SiH3]N=C=S	217 ± 2	+34 ± 2
F.F/C=N/C(=S)N[SiH3]	236 ± 2	+78 ± 2
F.F/C=N\C(=S)N[SiH3]	253 ± 2	+87 ± 2